Computed barriers and reaction energies (gas phase, no zero-point energy; reactants and products apart)

reactant: C=C(C)C(/C=[CH:2]/C(C)C)=[CH2:1]
product: C=C(C)C1=C[CH:2](C(C)C)[CH2:1]1
bonds: formed C1-C2
barrier: 42.2 ± 0.4 kcal/mol
reaction energy: +4.9 ± 0.4 kcal/mol

* * *

reactant: CCC(P)[CH:2]=[CH2:1].SC(Cl)C(=[CH2:3])[NH2:4]
product: CC[C@@H](P)[C@H:2]([CH3:1])[CH2:3]C([C@@H](S)Cl)=[NH:4]
bonds: broken N4-H5; formed C1-H5, C2-C3
barrier: 33.3 ± 0.9 kcal/mol
reaction energy: -23.1 ± 0.8 kcal/mol

reactant: CCC(P)[CH:2]=[CH2:1].NC(=[CH2:3])[CH:4](S)Cl
product: CCC(P)[CH2:2][CH2:1][CH2:3]/C(N)=[C:4](/S)Cl
bonds: broken C4-H5; formed C1-C3, C2-H5
barrier: 38.5 ± 0.8 kcal/mol
reaction energy: -25.2 ± 0.8 kcal/mol

reactant: C=C(N)C(Cl)[SH:3].CCC(P)[CH:2]=[CH2:1]
product: C=C(N)[C@H](Cl)[S:3][CH2:1][CH2:2][C@H](P)CC
bonds: broken S3-H4; formed C1-S3, C2-H4
barrier: 53.5 ± 0.9 kcal/mol
reaction energy: -21.4 ± 0.8 kcal/mol

* * *

reactant: CC(C)(C[CH:1]([OH:2])[Cl:3])C(=O)O
product: CC(C)(C[CH:1]=[O:2])C(=O)O.[ClH:3]
bonds: broken C1-Cl3, O2-H4; formed Cl3-H4
barrier: 32.5 ± 0.7 kcal/mol
reaction energy: +9.9 ± 0.7 kcal/mol

reactant: CC(C)(CC(Cl)[OH:1])[C:2](=O)[OH:3]
product: CC1(C)CC(Cl)[O:1][C:2]1=O.[OH2:3]
bonds: broken O1-H4, C2-O3; formed O1-C2, O3-H4
barrier: 45.5 ± 0.7 kcal/mol
reaction energy: +5.7 ± 0.7 kcal/mol

reactant: CC(C)(C(=O)O)[CH2:1][CH:2](Cl)[OH:3]
product: CC(C)(C(=O)O)/[CH:1]=[CH:2]/Cl.[OH2:3]
bonds: broken C1-H4, C2-O3; formed O3-H4
barrier: 74.6 ± 0.7 kcal/mol
reaction energy: +17.1 ± 0.7 kcal/mol

reactant: C[C:1](C)(CC(O)Cl)[C:2](=O)[OH:3]
product: C[CH:1](C)CC(O)Cl.O=[C:2]=[O:3]
bonds: broken C1-C2, O3-H4; formed C1-H4
barrier: 79.3 ± 0.7 kcal/mol
reaction energy: -5.5 ± 0.7 kcal/mol

reactant: CC(C)(C(=O)O)[CH2:1][CH:2](Cl)[OH:3]
product: CC(C)(C(=O)O)[CH3:1].Cl[CH:2]=[O:3]
bonds: broken C1-C2, O3-H4; formed C1-H4
barrier: 92.5 ± 0.7 kcal/mol
reaction energy: +10.6 ± 0.7 kcal/mol